[1,2] hydrogen shift, calculated (gas phase, electronic energies; closed-shell steps only)

barrier in kJ/mol
C/C=C/COC#CS → C/C=C/C[O+]=C=C[S-]: 176 ± 2
CC/C(C=S)=N/S → CC/C(C=S)=[NH+]/[S-]: 209 ± 2
FC(=C=S)C1C=NO1 → F/C(C#[S+])=C1/C[N-]O1: 215 ± 2
O=[N+]1C(=S)C(CF)c2snc([O-])c21 → O=[N+]1C([S-])=C(CF)C2[S+]=NC([O-])=C21: 221 ± 9
O=C(F)C(=O)C1=CNSC1 → O=C(F)/C([O-])=C1\C=N[SH+]C1: 238 ± 3
OC1OC=CNS1 → OC1OC[C]NS1: 241 ± 2
O=C(F)C(=O)C1=CNSC1 → O=C(F)/C([O-])=C1\CN=[S+]C1: 250 ± 3
CC[C@@H](OC)[C@H]1BO1 → CCC(OC)C1=[O+][BH2-]1: 250 ± 2
C#CCC1COCN1C#CN → C#CCC1COCN1[C]C=N: 294 ± 3
CC(C)=NC#CN → CC(C)=N[C]C=N: 297 ± 2
COC1(C)OC=NC1(C)C → COC1(C)O[C]NC1(C)C: 302 ± 3
COC(/C=C(/C)[O-])[N+](=O)[O-] → [CH2-][OH+]C(/C=C(/C)[O-])[N+](=O)[O-]: 351 ± 3